Computed reactant, transition state and product (gas phase, no zero-point energy; machine-learned potential, ±0.6 kcal/mol)

CC1=COC(S)=CC1O → C/C(=C/O)C(O)C=C=S

17
reactant, positions in Å
C 2.32 -0.42 0.21
C 0.89 -0.01 0.05
C 0.56 1.08 -0.64
O -0.72 1.54 -0.84
C -1.71 0.85 -0.20
S -3.31 1.49 -0.52
C -1.50 -0.24 0.55
C -0.16 -0.88 0.66
O -0.16 -2.19 0.07
H 2.99 0.26 -0.31
H 2.48 -1.42 -0.18
H 2.60 -0.43 1.26
H 1.27 1.73 -1.13
H -2.93 2.78 -0.48
H -2.34 -0.69 1.06
H 0.09 -1.08 1.71
H -0.47 -2.09 -0.83

17
transition state, 47.3 kcal/mol above the reactant
C 2.25 -0.14 0.39
C 0.80 0.08 0.08
C 0.40 1.13 -0.63
O -0.97 1.25 -0.96
C -1.98 0.62 -0.09
S -3.28 1.70 -0.29
C -1.58 -0.45 0.59
C -0.18 -0.97 0.54
O -0.04 -2.15 -0.25
H 2.88 0.63 -0.06
H 2.56 -1.11 0.01
H 2.40 -0.14 1.47
H 1.00 1.91 -1.06
H -1.66 2.14 -0.99
H -2.30 -0.94 1.24
H 0.12 -1.29 1.54
H -0.52 -2.00 -1.07

17
product, 19.8 kcal/mol relative to the reactant
C 1.48 0.56 1.22
C 0.65 0.15 0.04
C 0.55 0.93 -1.03
O -0.26 0.60 -2.09
C -2.05 0.25 0.83
S -2.65 1.67 1.06
C -1.52 -0.93 0.64
C -0.10 -1.15 0.15
O -0.10 -1.94 -1.03
H 1.96 1.52 1.05
H 2.25 -0.18 1.43
H 0.85 0.65 2.11
H 1.09 1.87 -1.12
H -0.15 1.24 -2.79
H -2.13 -1.81 0.83
H 0.41 -1.78 0.89
H -0.39 -1.37 -1.75

Changing bonds at start, saddle and product (Å; atoms numbered as listed): O4–C5 1.36, 1.48, 3.45; S6–H14 1.34, 1.82, 4.61; O4–H14 2.56, 1.13, 0.96